Calculated reactions, lowest barriers found (gas phase, no zero-point energy; reactants and products apart; ±0.03 eV)

C=CC1(OC)CCNC1

| product | barrier (eV) | reaction energy (eV) |
|---|---|---|
| C/C=C1/CCNC1.C=O | 1.93 | 0.38 |
| C=C=C1CCNC1.CO | 3.28 | 1.18 |
| C=C[C-](CCN=C)[OH+]C | 3.89 | 3.39 |
| C=CC(CCN=C)OC | 4.40 | 0.50 |
| C=CC(C)(CN=C)OC | 4.65 | 0.48 |


NC(S)CO.[O-]C(F)=C=[NH+]P

| product | barrier (eV) | reaction energy (eV) |
|---|---|---|
| N[C@@H](CO)S[C@@H](NP)C(=O)F | 0.47 | -2.36 |
| N[C@@H](S)CO[C@H](NP)C(=O)F | 0.68 | -2.10 |


C[C@@H]1CN=C(N)[C@@H](N=O)O1

| product | barrier (eV) | reaction energy (eV) |
|---|---|---|
| CC1OC2C(N)=NC1[NH+]2[O-] | 1.69 | 0.38 |
| C[C@@H]1C=N[C@]2(N)[C@H](O1)N2O | 1.83 | 0.68 |
| CC(CN=C=N)O/C=N/O | 1.85 | 0.06 |
| C[C@@H]1CNC(=N)[C@@H](N=O)O1 | 2.12 | 0.16 |
| CC1CN=C(N)/C(=N\O)O1 | 2.65 | -0.74 |
| C=N/C(N)=C\N=O.CC=O | 2.66 | 1.20 |
| C=CC/N=C(/N)C(O)N=O | 3.28 | 0.69 |